Computed reactions, easiest found (gas phase, no zero-point energy; products apart; closed-shell steps only; from a machine-learned potential)

reaction, barrier, reaction energy (kcal/mol)
C=C(C)C(N)C(=N)C(=S)S -> CC1(C)SC(=S)C(=N)C1N | 46 ± 1 | -22 ± 1
C=C(C)C(N)C(=N)C(=S)S -> CC1=C(N)C(=N)C(S)(S)C1 | 50 ± 2 | -20 ± 1
C=C(C)C(N)C(=N)C(=S)S -> C[C@@H]1CSC(=S)C(=N)[C@@H]1N | 50 ± 1 | -17 ± 1
C=C(C)C(N)C(=N)C(=S)S -> C[C@@H]1CSC(=S)C(=N)[C@H]1N | 52 ± 1 | -17 ± 1
C=C(C)C(N)C(=N)C(=S)S -> C=C(C)C(N)C=N.S=C=S | 65 ± 1 | 1 ± 1
C=C(C)C(N)C(=N)C(=S)S -> C=CC.N=CC(=N)C(=S)S | 110 ± 1 | 22 ± 1
CC[C@@H](OC)[C@H](Cl)C=S -> CC/C(=C\C=S)OC.Cl | 58 ± 1 | 3 ± 1
CC[C@@H](OC)[C@H](Cl)C=S -> CC[C@H]1OC[C@H](S)[C@H]1Cl | 62 ± 1 | -20 ± 1
C=C(CO)/C(N=O)=N\C(=O)Br -> O=NC1=C(CO)COC(Br)=N1 | 31 ± 1 | -1 ± 1
C=C(CO)/C(N=O)=N\C(=O)Br -> O=NC1=NC(O)(Br)C/C1=C/O | 61 ± 1 | -13 ± 1
C/C=C(/C)B(C)NC -> C.C/C=C(/C)B=NC | 79 ± 1 | 27 ± 1